Computed activation energies (gas phase, electronic energies; relative to separate molecules; closed-shell steps only)

Reactions of CCC[SiH2]NC(=O)CC
  CCC[SiH2]/N=C(/O)CC   activation energy 47.5 ± 0.6 kcal/mol
  CC=C=O.CCC[SiH2]N   activation energy 80.8 ± 0.6 kcal/mol
  CC.CCC[SiH2]N=C=O   activation energy 86.9 ± 0.6 kcal/mol
  CC[C]O[SiH](N)CCC   activation energy 110.7 ± 0.6 kcal/mol
Reactions of C#CCO.NC(O)OCF
  C=C(CO)OC(N)OCF   activation energy 48.5 ± 0.7 kcal/mol
Reactions of C=C(C)/C(=C\C)NN
  C=CC(NN)=C(C)C   activation energy 41.5 ± 0.6 kcal/mol
  C/C=C1/N(N)C1(C)C   activation energy 60.1 ± 2.1 kcal/mol
Reactions of C=C(S)N(C)/C(Br)=C\OC
  C=C([S-])[NH+](C)/C(Br)=C\OC   activation energy 33.6 ± 0.7 kcal/mol
Reactions of NC1[C@H]2C(=O)[C@H]12
  N/C=C/C=C=O   activation energy 25.3 ± 0.4 kcal/mol
  N/C=C\C=C=O   activation energy 29.6 ± 0.4 kcal/mol
  NC1C=CC1=O   activation energy 40.2 ± 0.4 kcal/mol
  N[C@@H]1C2=C(O)[C@@H]21   activation energy 85.4 ± 0.5 kcal/mol
Reactions of CC(C)/C(=C/Br)C1CCC1
  Br.CC1CCC1=C1CCC1   activation energy 86.1 ± 0.7 kcal/mol